Isomers, calculated energies in eV (gas phase, no zero-point energy; best shapes found)

CC(=O)[C@@H]1C[C@H]1/C=C/C(=O)O < O=CC[C@@H]1C[C@H]1/C=C/C(=O)O < O=C(O)/C=C/C/C=C/C1CO1 < O=C(O)/C=C/[C@@H]1C[C@H]1[C@@H]1CO1 < O=C(O)/C=C/C1C/C1=C\CO
0.00, 0.43 ± 0.02, 1.19 ± 0.02, 1.39 ± 0.02, 1.41 ± 0.02

C=C(C)/C=C/c1ccccc1 < C(=C\C1CC1)/c1ccccc1 < C1=CC2=C[C@@H](C3CC3)[C@@H]2C=C1 < C1=CC/C(=C\[C@@H]2[C@H]3C[C@@H]23)C=C1
0.00, 0.51 ± 0.02, 2.48 ± 0.02, 2.67 ± 0.02

CC[C@@H]1C(=O)S[C@@H]1C < CCC(=C=O)C(C)S < CC(S)C1(C=O)CC1 < CC[C@@H](C#[O+])[C@H](C)[S-] < CC[C@@H](C#[O+])[C@@H](C)[S-]
0.00, 0.84 ± 0.02, 0.95 ± 0.02, 2.45 ± 0.09, 2.48 ± 0.09

C/N=C/C(=O)C(Cl)N=N < CN/C=C(/[O-])C(Cl)=[N+]=N < CN[C@@H]1C(=O)[C@@]1(Cl)N=N
0.00, 1.03 ± 0.03, 1.29 ± 0.03